Substituent effects on [R]C=C=O with pyrrole (addition), computed (gas phase, no zero-point energy; relative to separate molecules; lowest routes found; machine-learned potential, ±3 kJ/mol)

R = dimethylphosphino: CP(C)C=C=O.c1cc[nH]c1 → CP(C)/C=C(\O)n1cccc1

R,barrier / kJ/mol,reaction energy / kJ/mol
difluoromethyl,154,-66
trifluoromethyl,160,-74
propargyl,163,-76
tert-butyl,170,-55
H,174,-56
dimethylphosphino,178,-64